Calculated reactions, lowest barriers found (gas phase, no zero-point energy; reactants and products apart; closed-shell steps only; from a machine-learned potential)

reaction, barrier, reaction energy (kcal/mol)
CC(=N)CC(C)C#CO >> CC(=N)CC(C)C=C=O  61.3 ± 0.6  -31.0 ± 0.6
CC(=N)CC(C)C#CO >> C/C(N)=C\C(C)C#CO  66.4 ± 0.6  4.9 ± 0.6
CC1CN1/C(F)=C(/N)Cl >> C=CC/N=C(/F)C(N)Cl  31.9 ± 0.6  -17.6 ± 0.6
CC1CN1/C(F)=C(/N)Cl >> C=C(C)/N=C(/F)C(N)Cl  40.7 ± 2.1  -25.7 ± 0.6
CC/C(O)=N/C1=CC1 >> CC=C=NC(=O)CC  21.8 ± 0.6  -30.3 ± 0.6
CC/C(O)=N/C1=CC1 >> CCC(=O)N=C1CC1  22.4 ± 0.6  -17.1 ± 0.6
CC/C(O)=N/C1=CC1 >> OC1(N=C2CC2)CC1  70.9 ± 0.6  8.8 ± 0.6
CC#CC(Cl)CCO >> C=C=C=CCCO.Cl  59.7 ± 0.6  26.4 ± 0.6
CC#CC(Cl)CCO >> C/C=C1/OCCC1Cl  61.8 ± 0.6  -24.7 ± 0.6
CC#CC(Cl)CCO >> CC#CC(CO)CCl  77.3 ± 0.6  0.6 ± 0.6
CC#CC(Cl)CCO >> CC1=CC(Cl)CCO1  78.5 ± 0.6  -32.8 ± 0.6
CC#CC(Cl)CCO >> C=O.CC#CC(C)Cl  97.4 ± 0.6  19.0 ± 0.6
C/N=C/C(N)O.Cc1csc(S)c1 >> CC1=CSC(=S)[C@@H]1N(C)C[C@H](N)O  32.5 ± 1.0  -2.2 ± 0.9
C/N=C/C(N)O.Cc1csc(S)c1 >> C/N=C/[C@@H](N)O[C@@]1(C)C=C(S)SC1  57.6 ± 0.9  4.0 ± 0.9
C/N=C/C(N)O.Cc1csc(S)c1 >> C/N=C/[C@@H](N)O[C@@H]1SC(S)=C[C@H]1C  67.4 ± 0.9  3.8 ± 0.9
C/N=C/C(N)O.Cc1csc(S)c1 >> CC1=CSC(=S)[C@@H]1N(C)C[C@@H](N)O  86.0 ± 0.9  -4.1 ± 0.9
FCCCCl.S >> F.SCCCCl  65.3 ± 0.4  -8.3 ± 0.4
Br.CC(=O)CCCCl >> CC(O)(Br)CCCCl  19.7 ± 0.6  -9.1 ± 0.6
Br.CC(=O)CCCCl >> CC(=O)Br.CCCCl  50.4 ± 0.6  -0.5 ± 0.6
Br.CC(=O)CCCCl >> CC(=O)CCCBr.Cl  57.7 ± 0.6  -2.4 ± 0.6
Br.CC(=O)CCCCl >> CBr.O[C]CCCCl  99.3 ± 0.6  66.9 ± 0.6
Br.CC(Cl)c1ccccc1 >> CC(Cl)C1(Br)C=CCC=C1  38.0 ± 0.8  13.3 ± 0.8
Br.CC(Cl)c1ccccc1 >> C[C@@H](Cl)[C@H]1C=C[C@H](Br)C=C1  40.1 ± 0.8  13.2 ± 0.8
Br.CC(Cl)c1ccccc1 >> C[C@@H](Cl)C1=CC=C[C@@H](Br)C1  41.5 ± 0.8  10.3 ± 0.8
Br.CC(Cl)c1ccccc1 >> C[C@@H](Cl)C1=C[C@@H](Br)CC=C1  41.8 ± 0.8  11.4 ± 0.8
Br.CC(Cl)c1ccccc1 >> C[C@@H](Cl)[C@@]1(Br)C=CC=CC1  42.4 ± 0.8  12.2 ± 0.8
Br.CC(Cl)c1ccccc1 >> C[C@@H](Cl)C1=CC=C[C@H](Br)C1  43.1 ± 0.8  9.8 ± 0.8
Br.CC(Cl)c1ccccc1 >> C[C@@H](Cl)C1=CC=CC[C@@H]1Br  43.2 ± 0.8  11.9 ± 0.8
Br.CC(Cl)c1ccccc1 >> C[C@@H](Cl)C1=C[C@H](Br)CC=C1  43.4 ± 0.8  11.2 ± 0.8
Br.CC(Cl)c1ccccc1 >> C[C@@H](Cl)[C@]1(Br)C=CC=CC1  43.5 ± 0.9  13.8 ± 0.8
Br.CC(Cl)c1ccccc1 >> C[C@@H](Cl)[C@H]1C=CC=C[C@@H]1Br  44.1 ± 0.8  12.6 ± 0.8
Br.CC(Cl)c1ccccc1 >> C[C@@H](Cl)C1=CC[C@H](Br)C=C1  44.4 ± 0.8  10.9 ± 0.8
Br.CC(Cl)c1ccccc1 >> C[C@@H](Cl)C1=CC=CC[C@H]1Br  45.5 ± 0.8  10.2 ± 0.8
C=P.CC(Cl)c1cccs1 >> CPC1C=CS/C1=C(/C)Cl  21.1 ± 0.7  -14.8 ± 0.7
O=C(O)CCCCl.c1ccoc1 >> O=C(CCCCl)OC1CC=CO1  39.5 ± 0.8  -1.2 ± 0.8
O=C(O)CCCCl.c1ccoc1 >> O=C(CCCCl)OC1C=COC1  39.8 ± 0.8  2.6 ± 0.8
O=C(O)CCCCl.c1ccoc1 >> O/C(=C\CCCl)OC1C=COC1  54.2 ± 0.8  29.9 ± 0.8
O=C(O)CCCCl.c1ccoc1 >> O/C(=C/CCCl)OC1C=COC1  54.4 ± 0.8  30.1 ± 0.8
O=C(O)CCCCl.c1ccoc1 >> O=C(O)[C@@H](CCCl)[C@@H]1C=CCO1  61.8 ± 0.8  -2.9 ± 0.8
O=C(O)CCCCl.c1ccoc1 >> O=C(O)CC[C@@H](Cl)[C@H]1C=CCO1  65.4 ± 0.8  -4.0 ± 0.8
O=C(O)CCCCl.c1ccoc1 >> OC1(O)CC[C@@H](Cl)[C@H]2C=CO[C@H]21  83.5 ± 0.8  -1.9 ± 0.8
CCOC(CO)OCCNC >> C=C.CNCCOC(O)CO  77.6 ± 0.8  21.9 ± 0.8
CCOC(CO)OCCNC >> CC=O.CNCCOCCO  92.9 ± 0.8  14.6 ± 0.8
C=CC1=CC(F)C1=O >> C=CC(=C=O)/C=C/F  27.2 ± 0.6  2.0 ± 0.6
C=CC1=CC(F)C1=O >> C#CC=C.O=C=CF  68.6 ± 0.6  56.4 ± 0.6
C=CC1=CC(F)C1=O >> C=C=C1[C@@H]2[C@@H](F)[C@@]12O  79.2 ± 0.6  60.8 ± 0.6
C=CC1=CC(F)C1=O >> C/C=C1/C=C(F)C1=O  83.0 ± 0.6  2.6 ± 0.6